Calculated barriers (electronic energies, gas phase; closed-shell steps only; from a machine-learned potential)

From COc1ccc(CC(O)(O)C2CC2)cc1
  C/C=C/C(O)(O)Cc1ccc(OC)cc1   barrier 73.2 ± 2.1 kcal/mol
From CC(O)(O)[SiH3]
  CC(=O)[SiH3].O   barrier 45.2 ± 0.3 kcal/mol  (loss of water)
  CC(O)=[SiH2].O   barrier 63.8 ± 0.4 kcal/mol  (loss of water)
  CC1(O)O[SiH2]1.[H][H]   barrier 64.4 ± 0.3 kcal/mol  (loss of hydrogen)
  C.O=C(O)[SiH3]   barrier 79.9 ± 0.4 kcal/mol  (loss of methane)
From O=C(O)CC(O)(O)CCO
  C=C(O)O.O=C(O)CCO   barrier 43.5 ± 0.4 kcal/mol
  O.O=C(O)CC(=O)CCO   barrier 43.5 ± 0.4 kcal/mol  (loss of water)
  C=C=O.O.O=C(O)CCO   barrier 62.2 ± 0.4 kcal/mol
  C=CC(O)(O)CC(=O)O.O   barrier 72.6 ± 0.4 kcal/mol  (loss of water)
  CC(O)(O)CCO.O=C=O   barrier 83.2 ± 0.4 kcal/mol  (loss of carbon dioxide)
  CCO.O=C(O)CC(=O)O   barrier 93.4 ± 0.4 kcal/mol  (loss of ethanol)